Substituent effects on [R]COC(C)=O with cyanide (addition), computed (electronic energies, gas phase; relative to the pair in contact; lowest routes found; ±0.7 kcal/mol)

R = ethyl: CCCOC(C)=O.[C-]#N → CCCOC(C)([O-])C#N

barrier, reaction energy (kcal/mol)
R = mercapto, 8.5, 2.7
R = ethynyl, 9.5, 4.7
R = dimethylphosphino, 9.6, 3.9
R = ethyl, 10.6, 6.0
R = propynyl, 10.8, 5.4
R = H, 11.1, 7.5
R = isopropenyl, 11.6, 6.4
R = cyclobutyl, 12.2, 7.4
R = phenyl, 12.4, 8.6